Isomers by computed energy, kcal/mol (electronic energies, gas phase; best shapes found)

CNC(C)(O)OC(C)(C)S  0
CC(C)(S)OC(C)(C)NO  34 ± 1
CC(C)(S)OC(C)(C)[NH2+][O-]  48 ± 1

CC(=O)CCP  0
C/C(O)=C\CP  11 ± 1
C=CC(C)(O)P  18 ± 1

CN1O[SiH2]OC(N)C1(C)C  0
C[Si@H](O)[C@@H](N)C(C)(C)N=O  28 ± 1
C[SiH2]OC(N)C(C)(C)N=O  37 ± 1

C#CC(=O)C(=S)SC  0
C#C/C(O)=C(\[S-])[S+]=C  46 ± 2
C=C=C([O-])C(=S)[S+]=C  52 ± 2